Computed activation energies (gas phase, no zero-point energy; closed-shell steps only)

product, barrier (kJ/mol)

C=C(C)COC1(F)CO1
C=C(C)COCC(=O)F	206 ± 3
C=C(C)CCOC(=O)F	216 ± 3
C=C(C)COC(=O)CF	241 ± 3
CC1(C)CO[C@]2(F)O[C@H]12	387 ± 3

* * *

C=[O+]COC(F)(F)F
C=[O+]CF.O=C(F)F	84 ± 2
FC(F)(F)[O+]1COC1	137 ± 2  (ring closure (ring of 4))
CO/C=[O+]/C(F)(F)F	204 ± 2  ([1,3] hydrogen shift)

* * *

C=CC(CF)C(=C)C
C=CC(=C)C(=C)C.F	252 ± 2  (loss of hydrogen fluoride)
C=C1CCCC1CF	284 ± 9
C#C.CC(C)=CCF	292 ± 2  (loss of acetylene)

* * *

CPCNC(C)=S
CPC/N=C(\C)S	159 ± 2  ([1,3] hydrogen shift)
C=C(S)NCPC	253 ± 2  ([1,3] hydrogen shift)
C=PC.CC(N)=S	274 ± 2
CP1CNC1(C)S	300 ± 2
CC1(S)CPCN1	303 ± 2
C.CPCN=C=S	381 ± 2  (loss of methane)

* * *

C=CN(C)COC(C)=O
C/N=C/CC(C)=O.C=O	193 ± 3  (loss of formaldehyde)
C=CN(C)COC(=C)O	311 ± 3  ([1,3] hydrogen shift)
C=C1OCCN(C)CO1	312 ± 3
[CH-]=C[NH+](C)COC(C)=O	317 ± 3  ([1,3] hydrogen shift)
C=C=O.C=CN(C)CO	323 ± 3  (loss of ketene)
C=CN=C.COC(C)=O	396 ± 3

* * *

Cl/C=N/C1NN1
N=[NH+][CH-]/N=C/Cl	176 ± 2  (ring opening)
Cl/N=C/C1NN1	423 ± 2